Easiest reactions found, calculated (gas phase, no zero-point energy; products apart; closed-shell steps only; from a machine-learned potential, ±3 kJ/mol)

{
 "reactant": "C/C=C(\\C)C(O)NOC",
 "reactions_kj_mol": [
  {
   "product": "C/C=C(C)/C=N/OC.O",
   "reaction_energy": -4,
   "barrier": 228,
   "type": "loss of water"
  },
  {
   "product": "C/C=C\\C.CO/N=C\\O",
   "reaction_energy": 32,
   "barrier": 395
  }
 ]
}